Computed reactions, easiest found (gas phase, no zero-point energy; reactants and products apart; closed-shell steps only; from a machine-learned potential)

FC(F)(F)/C=N/Cc1ccco1

| product | reaction energy (kcal/mol) | barrier (kcal/mol) |
|---|---|---|
| C=C1CC=CO1.N#CC(F)(F)F | 27.7 ± 0.9 | 56.5 ± 0.8 |
| FC(F)(F)[CH-]/[NH+]=C\c1ccco1 | 18.6 ± 0.9 | 63.0 ± 0.9 |
| FC(F)(F)C1=NCC12C=CCO2 | 24.0 ± 0.8 | 74.5 ± 0.9 |
| C=C=CC(=O)C/N=C/C(F)(F)F | 27.5 ± 0.8 | 93.1 ± 0.8 |
| F.FC(F)=C/N=C\c1ccco1 | 23.1 ± 0.8 | 95.4 ± 0.9 |

C/N=C/N(C)C.CO

| product | reaction energy (kcal/mol) | barrier (kcal/mol) |
|---|---|---|
| CNC(OC)N(C)C | -7.8 ± 0.6 | 37.3 ± 0.6 |
| C/N=C/OC.CNC | 3.4 ± 0.6 | 40.7 ± 0.6 |

C=NCCl.c1cc[nH]c1

| product | reaction energy (kcal/mol) | barrier (kcal/mol) |
|---|---|---|
| ClCN1C[C@@H]2C=C[C@H]1N2 | 3.1 ± 0.6 | 32.7 ± 0.6 |
| C=NC[C@@H]1C=C[C@H](Cl)N1 | -1.8 ± 0.6 | 33.8 ± 0.6 |
| Cl/C=N\CC1CC=CN1 | -4.6 ± 0.6 | 37.8 ± 0.6 |
| Cl/C=N/CC1C=CNC1 | -1.3 ± 0.6 | 46.0 ± 0.6 |
| C=N[C@@H](Cl)[C@@H]1C=CCN1 | 1.9 ± 0.6 | 60.5 ± 0.7 |
| C=N[C@@H](Cl)[C@H]1C=CCN1 | 4.5 ± 0.6 | 62.1 ± 0.7 |
| CN(CCl)C1C=CN=C1 | 1.6 ± 0.6 | 63.1 ± 0.6 |

C/C=N\CC#N

| product | reaction energy (kcal/mol) | barrier (kcal/mol) |
|---|---|---|
| C#N.C=CN=C | 27.0 ± 0.4 | 62.0 ± 0.4 |
| C=CN1CC1=N | 36.6 ± 0.4 | 67.0 ± 0.4 |
| C=C/N=C\C#N.[H][H] | 34.4 ± 0.4 | 67.4 ± 0.4 |
| N=C1CC=NC1 | -4.3 ± 0.4 | 88.0 ± 0.5 |

C=CCN=C.O

| product | reaction energy (kcal/mol) | barrier (kcal/mol) |
|---|---|---|
| C=CCNCO | -12.2 ± 0.4 | 41.4 ± 0.4 |
| C=NCC(C)O | -18.3 ± 0.4 | 54.2 ± 0.4 |
| C=NCCCO | -15.3 ± 0.4 | 58.4 ± 0.4 |
| CC1CN1CO | -5.2 ± 0.4 | 65.8 ± 0.4 |

C/N=C/C1CO1

| product | reaction energy (kcal/mol) | barrier (kcal/mol) |
|---|---|---|
| C=[O+][CH-]/C=N/C | 33.5 ± 2.0 | 49.9 ± 2.0 |
| C/N=C/CC=O | -21.4 ± 0.4 | 52.7 ± 2.0 |
| C/N=C/C(C)=O | -28.5 ± 0.4 | 64.1 ± 2.1 |
| CN=C=CCO | -4.2 ± 0.4 | 75.4 ± 0.4 |
| C=N/C=C/CO | -9.9 ± 0.4 | 82.2 ± 0.5 |
| C=N/C=C/OC | -3.8 ± 0.4 | 93.5 ± 0.4 |

BC(=C=CCl)NCF

| product | reaction energy (kcal/mol) | barrier (kcal/mol) |
|---|---|---|
| B/C(C#C)=N\CF.Cl | 29.4 ± 0.6 | 36.8 ± 0.6 |
| [BH2-]=C([NH+]=C)/C(F)=C/Cl | -2.1 ± 0.6 | 46.6 ± 0.6 |
| BC(=C=CCl)N=C.F | 18.5 ± 0.6 | 50.5 ± 0.6 |

C/N=C/c1ccc(Cl)cc1.C=[N+]=[N-]

| product | reaction energy (kcal/mol) | barrier (kcal/mol) |
|---|---|---|
| C/N=C/[C@@]12C=CC(Cl)=C[C@@H]1CN=N2 | -1.7 ± 0.9 | 21.7 ± 0.9 |
| C/N=C/[C@@]12C=CC(Cl)=C[C@@H]1N=NC2 | -0.3 ± 0.9 | 28.6 ± 0.9 |